Calculated reactions, lowest barriers found (electronic energies, gas phase; reactants and products apart; closed-shell steps only; from a machine-learned potential, ±1.5 kJ/mol)

BC.OCBr
→ Br.[BH2-]1CC[OH+]1: reaction energy -3 kJ/mol, barrier 250 kJ/mol